Isomers, calculated energies in kcal/mol (gas phase, electronic energies; best shapes found; from a machine-learned potential)

| isomer | energy |
|---|---|
| CCC1=C(C#N)C(O)CC1 | 0.0 |
| CCC(CC)=C(C#N)C=O | 9.8 ± 0.7 |
| CC/C(=C\C#N)CCC=O | 10.0 ± 0.7 |
| CCC(=C=C=N)CCC=O | 47.5 ± 0.7 |

| isomer | energy |
|---|---|
| CO[C@H]1C(N)=N[C@H](N)[C@]1(F)S | 0.0 |
| COC1=C(N)N[C@H](N)[C@]1(F)S | 8.9 ± 0.8 |
| CO/C(C(F)=S)=C(\N)NCN | 9.0 ± 0.8 |
| CO[C@@H](C(=N)N)[C@@](F)(S)C=N | 14.6 ± 0.8 |
| COC(=C(N)N)C(F)(S)C=N | 23.5 ± 0.8 |
| COC1=C([NH-])[NH2+][C@H](N)[C@]1(F)S | 43.9 ± 0.8 |

| isomer | energy |
|---|---|
| CCC(=O)C(N)C#CN | 0.0 |
| C/C=C(/O)C(N)C#CN | 11.1 ± 0.6 |
| CC[C@]1(O)C(=C=N)[C@H]1N | 14.4 ± 0.6 |
| CC[C@]1(O)C(=C=N)[C@@H]1N | 17.8 ± 0.6 |

| isomer | energy |
|---|---|
| CCB(S)C(C)S | 0.0 |
| CC[BH-]1[SH+]C1(C)S | 27.3 ± 0.5 |
| CC[BH-]1SC1(C)[SH2+] | 56.0 ± 0.5 |

| isomer | energy |
|---|---|
| C/C=C/P1CCSC1 | 0.0 |
| C=CP1CSC(C)C1 | 1.6 ± 0.6 |
| C[CH-]C=P12C[S+]1C2C | 12.9 ± 0.6 |
| C=CP(/C=C/C)CS | 21.5 ± 0.6 |
| C=C[C@H]1[C@@H](C)P1CS | 22.2 ± 0.6 |
| C=C[PH]1(/C=C/C)CS1 | 42.4 ± 0.6 |

| isomer | energy |
|---|---|
| CC1=NCC=CC1 | 0.0 |
| CC1=CC=CCN1 | 1.8 ± 0.5 |
| C=C1CC=CCN1 | 8.1 ± 0.5 |
| C=CC1CC(=N)C1 | 23.2 ± 0.5 |
| C=C1[CH-]C=CC[NH2+]1 | 49.8 ± 0.5 |

| isomer | energy |
|---|---|
| C=CCC(N)C[SiH2]Cl | 0.0 |
| N[C@H]1CCC[SiH2][C@H]1Cl | 10.6 ± 0.6 |
| [SiH3][C@@H](Cl)[C@@H]1CCCN1 | 28.6 ± 0.6 |
| C=CC[C@H](N)[C@@H]([SiH3])Cl | 38.6 ± 0.6 |

| isomer | energy |
|---|---|
| C=C(P)[C@](N)(Cl)C(=O)[C@H](C)Br | 0.0 |
| C[C@H](Br)[C@]1(O)CC(=P)[C@]1(N)Cl | 5.5 ± 0.8 |
| C=C1P[C@@](O)([C@H](C)Br)[C@@]1(N)Cl | 6.5 ± 0.8 |

| isomer | energy |
|---|---|
| C=C(C=N)[SiH2]C | 0.0 |
| C=C=CC[SiH2]N | 1.5 ± 0.4 |
| C=C[SiH2]CC=N | 6.5 ± 0.4 |
| C=C1[SiH2]CC1N | 13.9 ± 0.4 |
| C[C@]12N[C@H]1C[SiH2]2 | 20.9 ± 0.4 |
| C[C@]12[SiH2][C@@H]1[C@@H]2N | 81.5 ± 0.4 |

| isomer | energy |
|---|---|
| OCN1CN1 | 0.0 |
| ON1CNC1 | 16.3 ± 0.3 |
| C=[NH+]C[N-]O | 56.6 ± 2.0 |